Computed reactions and their energies (gas phase, electronic energies; products apart; closed-shell steps only; machine-learned potential)

C=C=CB(OCC)[NH:1][CH2:2][CH3:3]>>C=C=CB(OCC)[NH2:1].[CH2:2]=[CH2:3]
broken N1-C2, C3-H4; formed N1-H4
reaction energy 73 ± 3 kJ/mol

C[C@H:2](C=[CH2:1])[C@H:3]1C[C@@H:4]1C>>C/[CH:2]=C/[CH3:1].C[C:4]1=[CH:3]C1
broken C2-C3, C4-H5; formed C1-H5
reaction energy 191 ± 1 kJ/mol

C=C[C@@H](C)[C@H:1]1[CH2:2][C@@H:3]1C>>C=CC(C)[CH2:1]/[CH:2]=[CH:3]/C
broken C1-C3, C2-H4; formed C1-H4
reaction energy -25 ± 1 kJ/mol

C=C[C@@H:1](C)[C@@H:2]1[C@@H](C)[CH2:3]1>>C=C/[C:1](C)=[CH:2]/C(C)[CH3:3]
broken C1-H4, C2-C3; formed C3-H4
reaction energy -49 ± 1 kJ/mol

C=C[C@@H](C)[C@H]1[CH2:1][C@@H:2]1[CH3:3]>>C=C[C@@H](C)[C@@H]([CH3:1])[CH:2]=[CH2:3]
broken C1-C2, C3-H4; formed C1-H4
reaction energy -19 ± 1 kJ/mol